Calculated relative energies of isomers, kJ/mol (gas phase, no zero-point energy; best shapes found; ±1.8 kJ/mol)

isomer,energy
O=C(O)/C=C/[SiH3],0
O=C(O)C1C[SiH2]1,21
O=C1OC1C[SiH3],114
OC(O)=CC=[SiH2],168
OC(O)=C=C[SiH3],183